Isomers by computed energy, kcal/mol (gas phase, electronic energies; best shapes found)

O=C1C=CCCC1  0.0
CC1CC=CC1=O  0.8 ± 0.3
OC1=CC=CCC1  10.7 ± 0.3
OC1=CCC=CC1  11.1 ± 0.3
OC1=CCCC=C1  12.5 ± 0.3
O[C@@]12C=CC[C@@H]1C2  28.1 ± 0.3
C=C/C=C(/O)C=C  29.2 ± 0.3
C=CCC1CC1=O  49.3 ± 0.3

C=C=C(C=C=S)C(=O)[SiH3]  0.0
C#C/C(=C\C=S)C(=O)[SiH3]  1.2 ± 0.6
C#CC1=C([SiH3])OSC1=C  2.2 ± 0.6
C#C/C(C=C=S)=C(/O)[SiH3]  5.8 ± 0.6
C#CC(C=C=S)C(=O)[SiH3]  11.1 ± 0.6
C#CC1(C(=O)[SiH3])CC1=S  20.4 ± 0.6

C=CC(C#N)N/C=C\C=O  0.0
C=CC(C#N)/N=C/C=C\O  2.1 ± 0.7
C=CC1(N/C=C\C=O)C=N1  32.3 ± 0.7
C=C/C(C#N)=[NH+]/C/C=C/[O-]  41.5 ± 2.1

COC[C@@H]1C=NC[C@@H]1C  0.0
C=CCC(C=N)COC  16.3 ± 0.6
C=CCN/C=C/COC  23.9 ± 0.6

NC/C=N/CC=C=CF  0.0
NC/C=N\CC=C=CF  4.7 ± 0.6
FC#CC1CNCCN1  11.4 ± 0.6
NCCN1CC1C#CF  30.4 ± 0.6
NCC[N+]12CC1[C-]=C2F  75.2 ± 0.6

CP(C)C(C=N)C/C=C\C#N  0.0
C=CC(C#N)/N=C/CP(C)C  8.2 ± 0.8
C=CC(C#N)N/C=C/P(C)C  10.1 ± 0.8
C=CC=C=NC(C=N)P(C)C  29.8 ± 0.8